Retro-[4+2] cycloaddition: 12 computed examples (gas phase, no zero-point energy; products apart; closed-shell steps only)

(barrier, reaction energy; kJ/mol)
CC1=NC(=O)[C]OC1=C=O → CC(=C=C=O)N=C=O.[C-]#[O+]: 5 ± 3, -232 ± 3
CNC1=C=C(C)CPN1 → C=P.CC#CC(=N)NC: 187 ± 3, 111 ± 3
c1c2ccc(c#1)CC2 → C1=C=C=CC=C=1.C=C: 166 ± 3, 20 ± 2
S=NCN1CCC=CO1 → C=CC=O.C=NCN=S: 112 ± 9, -18 ± 9
CC1=NOC(C)SN1C → C/N=C(\C)N=O.CC=S: 212 ± 3, 155 ± 3
C=C1CN=CNC1 → C=C=C.C=NC=N: 312 ± 2, 221 ± 2
CC1CNNC(N=O)=N1 → C/C=N\C(=N)N=O.C=N: 199 ± 3, 82 ± 3
CC1(Br)C=C=NC(=O)C1 → C#CN=C=O.C=C(C)Br: 165 ± 3, 53 ± 3
CC1=C=CCPO1 → C#CC(C)=O.C=P: 202 ± 2, 117 ± 2
CC1CSC=C(N)O1 → C=CC.NC(=O)C=S: 154 ± 2, 62 ± 3
CC1(Br)C=C=NC(=O)C1 → C/C(Br)=C\C#N.C=C=O: 124 ± 3, -46 ± 3
C=C(O)C1COC(N)=C=C1Br → C=C(O)/C=C(\Br)C#CN.C=O: 206 ± 3, 95 ± 3